Calculated relative energies of isomers, kcal/mol (gas phase, electronic energies; best shapes found; from a machine-learned potential)

CC(=O)O/C=N/C(=O)CCN  0.0
CC(=O)O/C=N/C(O)=C/CN  8.8 ± 0.8
C=C(O)O/C=N/C(=O)CCN  17.5 ± 0.8

---

C=C/C=N/N(C)CN  0.0
C/C=C\N1C(N)N1C  13.3 ± 0.6
C=C=CNN(C)CN  26.4 ± 0.6
C=C/[C-]=N/[NH+](C)CN  49.1 ± 0.6

---

CC#CC1CC=CC(=O)N1  0.0
C=CCC(C#CC)N=C=O  16.2 ± 0.7
C=CCC(=O)/N=C/C#CC  27.1 ± 0.7
C=C=C=CNC(=O)CC=C  29.8 ± 0.7
CC#C/C=N/C1C=CCO1  35.1 ± 0.7

---

C=C(NC)C(=N)F  0.0
CNC(=C=N)CF  23.2 ± 0.5
C=[NH+][C-](C=N)CF  24.0 ± 0.5
CNC1(CF)C=N1  35.5 ± 0.5

---

COC/C(S)=C\NS  0.0
COCC(=S)CNS  3.8 ± 0.6
COCC(=[SH+])CN[S-]  26.7 ± 2.1

---

O=COCOC(=O)SC=O  0.0
O=COCOC(=S)OC=O  12.9 ± 0.7
O=COC1(SC=O)OCO1  34.4 ± 0.7
O=COC1(OC=S)OCO1  35.6 ± 0.7

---

OC1=NCCC1  0.0
C=NC(=O)CC  13.6 ± 0.4
C=C/C(O)=N\C  19.8 ± 0.4
C=NC1(O)CC1  38.6 ± 0.4

---

CC/C=N/C(=O)CSC  0.0
CSC/C(O)=N/C1CC1  18.5 ± 0.6
[CH2-][S+]1CC(=O)N1CCC  38.3 ± 0.6

---

C[C@@H]1C(=S)SN=C[C@H]1F  0.0
CC1=C(S)SN=CC1F  3.6 ± 0.6
CC1=C2SS2=NCC1F  33.7 ± 0.6
CC1=C([S-])[SH+]N=CC1F  40.3 ± 0.7

---

O=C/C(O)=C\C1=CC1  0.0
O=C1[C@@H]2CC2=C[C@@H]1O  5.8 ± 0.3
O=C1[C@@H](C2=CC2)[C@@H]1O  38.6 ± 0.3